[R]C(=C)C with phenol (addition): calculated barriers for 5 substituents R (gas phase, electronic energies; relative to separate molecules; lowest routes found; machine-learned potential)

R = 4-pyridyl: C=C(C)c1ccncc1.Oc1ccccc1 → CC(C)(c1ccncc1)C1C=CC=CC1=O

| R | barrier (kJ/mol) | reaction energy (kJ/mol) |
|---|---|---|
| 4-pyridyl | 133 ± 5 | -9 ± 5 |
| H | 138 ± 2 | -27 ± 2 |
| propynyl | 141 ± 2 | -9 ± 2 |
| chloromethyl | 141 ± 4 | -22 ± 4 |
| dihydroxyboryl | 141 ± 4 | -9 ± 4 |